Calculated start, saddle point and product (gas phase, no zero-point energy; ±3 kJ/mol)

CC[C@@](C)(C#N)[C@H](C)OC → C=CC(C)(C#N)CC.CO (loss of methanol)

Start (Å)
C -0.374 2.220 1.721
C -0.577 0.810 1.184
C 0.093 0.546 -0.177
C -0.483 1.430 -1.288
C 1.533 0.841 -0.060
N 2.663 1.076 0.011
C -0.018 -0.948 -0.571
C -1.463 -1.418 -0.782
O 0.595 -1.733 0.439
C 1.760 -2.414 0.010
H -0.842 2.314 2.699
H -0.817 2.972 1.070
H 0.685 2.450 1.834
H -0.187 0.081 1.892
H -1.643 0.612 1.071
H -0.040 1.174 -2.250
H -0.278 2.480 -1.093
H -1.561 1.296 -1.353
H 0.541 -1.071 -1.502
H -1.645 -2.271 -0.134
H -2.199 -0.655 -0.545
H -1.630 -1.727 -1.811
H 1.528 -3.120 -0.793
H 2.133 -2.964 0.870
H 2.529 -1.718 -0.328

Saddle point (Å), 274 kJ/mol above the start
C -0.441 2.296 1.625
C -0.677 0.902 1.062
C 0.037 0.640 -0.274
C -0.468 1.582 -1.380
C 1.486 0.849 -0.104
N 2.627 1.005 0.006
C -0.163 -0.778 -0.779
C -1.407 -1.468 -0.727
O 0.598 -1.772 0.529
C 1.691 -2.588 0.136
H -0.921 2.387 2.598
H -0.852 3.071 0.982
H 0.623 2.494 1.758
H -0.341 0.150 1.774
H -1.743 0.746 0.899
H -0.001 1.342 -2.334
H -0.236 2.616 -1.139
H -1.545 1.467 -1.480
H 0.519 -1.040 -1.583
H -0.518 -2.134 0.231
H -2.251 -0.991 -0.248
H -1.641 -2.113 -1.562
H 1.469 -3.113 -0.799
H 1.884 -3.321 0.917
H 2.572 -1.963 0.005

Product (Å), 47 kJ/mol from the start
C -0.268 2.243 0.919
C -0.838 0.915 0.440
C -0.312 0.460 -0.929
C -0.654 1.472 -2.034
C 1.157 0.332 -0.860
N 2.308 0.220 -0.813
C -0.846 -0.898 -1.342
C -1.652 -1.676 -0.622
O 0.757 -1.868 1.628
C 2.136 -1.903 1.977
H -0.644 2.468 1.915
H -0.546 3.071 0.269
H 0.820 2.204 0.976
H -0.604 0.141 1.171
H -1.925 0.981 0.359
H -0.307 1.115 -3.002
H -0.189 2.436 -1.841
H -1.735 1.599 -2.073
H -0.530 -1.223 -2.328
H 0.680 -2.070 0.694
H -1.986 -1.406 0.368
H -1.992 -2.621 -1.019
H 2.717 -1.203 1.378
H 2.550 -2.906 1.861
H 2.201 -1.619 3.022

Changing bonds at start, saddle and product (Å; atoms numbered as listed): C7–O9 1.42, 1.81, 3.51; C8–H20 1.09, 1.47, 2.71; O9–H20 2.37, 1.21, 0.96